Easiest computed reactions found for CC(C)(C)CF, by partner (electronic energies, gas phase; reactants and products apart; closed-shell steps only; machine-learned potential)

| partner | products | barrier (kJ/mol) | reaction energy (kJ/mol) |
|---|---|---|---|
| methylborane | CBC(F)C(C)(C)C.[H][H] | 103 ± 2 | +18 ± 2 |
| dimethylborane | CB(C)CC(C)(C)CF.[H][H] | 131 ± 3 | +17 ± 3 |
| hydrogen bromide | CC(C)(C)CBr.F | 178 ± 2 | -35 ± 2 |
| phosphaethene | CPC(F)C(C)(C)C | 195 ± 9 | -114 ± 2 |
| hydroxylamine | CC(C)(C)CON.F | 249 ± 2 | -12 ± 2 |
| hydrazine | CC(C)(C)CNN.F | 262 ± 2 | -19 ± 2 |
| phosphine | CC(C)(C)C[PH3]F | 280 ± 2 | -44 ± 2 |
| ethanol | CCC(F)C(C)(C)C.O | 415 ± 9 | -59 ± 3 |
| methyl vinyl ether | C[OH+][CH-]CCC(C)(C)CF | 421 ± 3 | +278 ± 3 |